Calculated start, saddle point and product (electronic energies, gas phase; ±0.4 kcal/mol)

CCCC1(C)C=C1C → C.C=C1C=C1CCC (loss of methane)

Reactant (Å):
C 1.21 1.82 -2.28
C 0.74 0.52 -1.66
C 0.34 0.67 -0.20
C -0.13 -0.62 0.45
C 0.98 -1.60 0.76
C -1.51 -1.14 0.13
C -1.37 -0.61 1.31
C -1.91 -0.22 2.62
H 1.46 1.71 -3.33
H 2.10 2.20 -1.76
H 0.44 2.59 -2.20
H 1.53 -0.23 -1.75
H -0.12 0.13 -2.22
H 1.19 1.08 0.36
H -0.46 1.41 -0.13
H 1.72 -1.15 1.43
H 0.59 -2.50 1.23
H 1.51 -1.91 -0.15
H -2.14 -1.62 -0.60
H -2.95 -0.51 2.72
H -1.33 -0.69 3.42
H -1.82 0.86 2.76

Transition state (Å), 88.0 kcal/mol above it:
C 1.55 1.47 -2.41
C 0.69 0.41 -1.75
C 0.09 0.89 -0.43
C -0.79 -0.12 0.21
C 0.76 -1.25 1.51
C -1.89 -0.91 -0.06
C -1.88 -0.28 1.14
C -1.78 -0.45 2.53
H 1.97 1.12 -3.35
H 2.37 1.76 -1.76
H 0.96 2.37 -2.62
H 1.28 -0.49 -1.57
H -0.13 0.12 -2.42
H 0.88 1.18 0.26
H -0.52 1.78 -0.61
H 1.36 -0.58 2.14
H 0.77 -2.25 1.94
H 1.23 -1.32 0.54
H -2.34 -1.67 -0.68
H -2.50 -1.07 3.03
H -0.58 -0.97 2.21
H -1.46 0.42 3.09

Product (Å), at 21.4 kcal/mol:
C 1.40 1.42 -2.42
C 0.38 0.45 -1.83
C -0.16 0.93 -0.49
C -1.17 0.03 0.09
C 1.61 -1.40 1.78
C -1.96 -1.02 -0.03
C -1.99 -0.32 1.22
C -2.42 -0.13 2.47
H 1.77 1.07 -3.37
H 2.25 1.54 -1.75
H 0.95 2.40 -2.57
H 0.83 -0.53 -1.70
H -0.45 0.32 -2.53
H 0.66 1.05 0.23
H -0.61 1.93 -0.60
H 2.28 -0.72 2.28
H 1.85 -2.42 2.08
H 1.74 -1.31 0.70
H -2.31 -1.84 -0.64
H -3.15 -0.79 2.90
H 0.58 -1.18 2.04
H -2.04 0.69 3.06

Changing bonds at start, saddle and product (Å; atoms numbered as listed): C4-C5 1.52, 2.32, 3.56; C8-H21 1.09, 1.34, 3.21; C5-H21 3.65, 1.53, 1.09